Isomers by computed energy, kJ/mol (electronic energies, gas phase; best shapes found; from a machine-learned potential, ±3 kJ/mol)

C=CN=C=CC(O)NC < CNC(C)N=C=C=CO < C/C=N\C#CC(O)NC
0, 29, 36